Computed barriers and reaction energies (electronic energies, gas phase; closed-shell steps only; machine-learned potential, ±0.7 kcal/mol)

CC/C(=C\C=O)[NH:2]/C=[CH:1]/C → CCC(=C\C=O)/[N:2]=C/[CH2:1]C ([1,3] hydrogen shift): broken N2–H3; formed C1–H3; barrier 70.5 kcal/mol, ΔE 0.9 kcal/mol